Calculated reaction energies (gas phase, electronic energies; reactants and products apart; machine-learned potential)

# CO[C@H](O)C[C@H]1CO1
- CO.O=CCC1CO1: ΔE 17.4 ± 0.3 kcal/mol
- COC(O)/C=C/CO: ΔE -7.0 ± 0.3 kcal/mol
- COC(O)CCC=O: ΔE -22.1 ± 0.3 kcal/mol
- CO/C=C/C1CO1.O: ΔE 19.7 ± 0.3 kcal/mol

# C1NC[SiH2]1.C=C(S)SNC
- C=C(SNC)S[SiH2]CNC: ΔE -42.2 ± 0.7 kcal/mol
- CNSC(S)CN1C[SiH2]C1: ΔE -19.6 ± 0.7 kcal/mol
- C=C(SNC)S[SiH]1CNC1.[H][H]: ΔE -10.4 ± 0.7 kcal/mol
- CNSC(S)C[SiH]1CNC1: ΔE -31.0 ± 0.7 kcal/mol